Easiest reactions found, calculated (gas phase, electronic energies; reactants and products apart; closed-shell steps only; machine-learned potential)

# C[C@@H](O)[C@H](F)CO

| product | barrier (kJ/mol) | reaction energy (kJ/mol) | kind |
|---|---|---|---|
| C/C(O)=C\CO.F | 266 ± 2 | +47 ± 2 | loss of hydrogen fluoride |
| CC(O)/C=C/O.F | 295 ± 2 | +49 ± 2 | loss of hydrogen fluoride |
| C=CC(F)CO.O | 303 ± 2 | +69 ± 2 | loss of water |
| C/C=C(/F)CO.O | 327 ± 2 | +66 ± 2 | loss of water |
| C=C(F)C(C)O.O | 328 ± 2 | +55 ± 2 | loss of water |
| CC(=O)C(F)CO.[H][H] | 382 ± 2 | +99 ± 2 | loss of hydrogen |
| C[C@@H](O)C[C@@H](O)F | 462 ± 2 | -36 ± 2 |  |

# NC(=O)C(=S)COC(F)(F)F

| product | barrier (kJ/mol) | reaction energy (kJ/mol) | kind |
|---|---|---|---|
| [NH2+]=C(O)/C([S-])=C/OC(F)(F)F | 169 ± 3 | +98 ± 3 | [1,4] hydrogen shift |
| N=C(O)C(=S)COC(F)(F)F | 206 ± 3 | +57 ± 3 | [1,3] hydrogen shift |
| N=C1OC1(S)COC(F)(F)F | 214 ± 3 | +165 ± 3 |  |
| O=C1NC1(S)COC(F)(F)F | 243 ± 3 | +155 ± 3 |  |
| NC(=O)C(=S)CF.O=C(F)F | 325 ± 3 | +47 ± 3 |  |
| FC(F)(F)OCC=S.N=C=O | 350 ± 3 | +81 ± 3 | loss of isocyanic acid |

# CC(Cl)C1=NCCO1

| product | barrier (kJ/mol) | reaction energy (kJ/mol) | kind |
|---|---|---|---|
| C=CC1=NCCO1.Cl | 247 ± 2 | +69 ± 2 | loss of hydrogen chloride |
| C/C=N\C(=O)C(C)Cl | 286 ± 2 | 0 ± 2 |  |
| C/C=C1\N=CCO1.Cl | 286 ± 2 | +87 ± 2 | loss of hydrogen chloride |
| C/C(Cl)=C1\NCCO1 | 309 ± 2 | +59 ± 2 | [1,3] hydrogen shift |
| ClCCC1=NCCO1 | 327 ± 2 | -2 ± 2 |  |
| CC(Cl)C1=[NH+][CH-]CO1 | 347 ± 2 | +206 ± 2 | [1,2] hydrogen shift |
| CC(Cl)C#[N+][CH-]CO | 376 ± 2 | +203 ± 2 |  |

# CC(=S)CO

| product | barrier (kJ/mol) | reaction energy (kJ/mol) | kind |
|---|---|---|---|
| CC1(S)CO1 | 214 ± 1 | +66 ± 1 |  |
| C[C@@H]1S[C@@H]1O | 214 ± 2 | +8 ± 1 |  |
| C/C(S)=C\O | 246 ± 1 | +10 ± 2 | [1,3] hydrogen shift |
| C=C(S)CO | 261 ± 2 | +26 ± 1 | [1,3] hydrogen shift |
| CC1(O)CS1 | 266 ± 2 | -1 ± 1 |  |
| C=C1CS1.O | 268 ± 1 | +101 ± 1 | loss of water |
| C=C(C)SO | 304 ± 2 | +50 ± 2 | [1,3] shift of a group |
| C=O.CC=S | 419 ± 2 | +105 ± 1 | loss of formaldehyde |

# C=C1SCC(CC)C1=C=N

| product | barrier (kJ/mol) | reaction energy (kJ/mol) | kind |
|---|---|---|---|
| CCC1CSC(C)=C1C#N | 150 ± 3 | -129 ± 3 | [1,5] hydrogen shift |
| CC1=C2C(=N)CCC2CS1 | 309 ± 9 | -113 ± 3 |  |

# S=CCC1CC1

| product | barrier (kJ/mol) | reaction energy (kJ/mol) | kind |
|---|---|---|---|
| S/C=C/C1CC1 | 218 ± 2 | -1 ± 2 |  |
| C1=CC1.C=CS | 275 ± 2 | +222 ± 2 |  |
| C=C(C)CC=S | 300 ± 9 | -36 ± 2 |  |
| CC/C=C/C=S | 319 ± 9 | -55 ± 2 |  |
| S[C@@H]1C[C@H]2C[C@H]21 | 323 ± 2 | +27 ± 2 |  |

# C=C(C)C(N)=O.C=C(F)NCC

| product | barrier (kJ/mol) | reaction energy (kJ/mol) | kind |
|---|---|---|---|
| CCNC1(F)COC(N)=C(C)C1 | 175 ± 9 | -55 ± 4 | [4+2] cycloaddition |
| C=C(C)C(=O)N(CC)C(=C)F.N | 187 ± 4 | +15 ± 4 |  |
| C=C(F)NCCC/C(C)=C(/N)O | 250 ± 4 | +9 ± 4 | addition |

# CC(=S)COC(F)(F)F

| product | barrier (kJ/mol) | reaction energy (kJ/mol) | kind |
|---|---|---|---|
| C/C(S)=C\OC(F)(F)F | 235 ± 3 | +12 ± 3 | [1,3] hydrogen shift |
| C=C(S)COC(F)(F)F | 256 ± 3 | +13 ± 3 | [1,3] hydrogen shift |
| C=C(C)SOC(F)(F)F | 265 ± 3 | +50 ± 3 | [1,3] shift of a group |

# C=C1C[C@@H](C)N[C@H]1N

| product | barrier (kJ/mol) | reaction energy (kJ/mol) | kind |
|---|---|---|---|
| C=C(C=N)CC(C)N | 231 ± 2 | +31 ± 2 |  |
| C=C1C=NC(C)C1.N | 238 ± 2 | +29 ± 2 | loss of ammonia |

# S=C(Cl)CCl

| product | barrier (kJ/mol) | reaction energy (kJ/mol) | kind |
|---|---|---|---|
| Cl.S=C=CCl | 220 ± 1 | +103 ± 1 | loss of hydrogen chloride |
| C=C(Cl)SCl | 238 ± 8 | +27 ± 1 | [1,3] shift of a group |
| ClC1(Cl)CS1 | 240 ± 2 | +30 ± 1 |  |
| S/C(Cl)=C/Cl | 240 ± 1 | +25 ± 1 | [1,3] hydrogen shift |

# CP(C)#CC=O.N/C=C1\OC1=O

| product | barrier (kJ/mol) | reaction energy (kJ/mol) | kind |
|---|---|---|---|
| CP(C)(=C=CO)OC(=C=O)C=N | -35 ± 4 | -217 ± 4 |  |
| CP(C)/C(=C/O)N/C=C1\OC1=O | -34 ± 4 | -233 ± 4 | addition |
| CP(C)(=CC=O)OC(=C=O)C=N | -26 ± 4 | -329 ± 4 |  |
| CP(C)C1=CO[C@@H](N)[C@@]12OC2=O | -18 ± 4 | -364 ± 4 | [3+2] cycloaddition |

# CC(N)=C=C1CC1N

| product | barrier (kJ/mol) | reaction energy (kJ/mol) | kind |
|---|---|---|---|
| C=C(C=N)/C=C(\C)N | 111 ± 2 | -165 ± 2 |  |
| C=C1/C(=C(\C)N)C1N | 139 ± 9 | -34 ± 2 | [1,3] shift of a group |
| CC(=N)C#CC(C)N | 209 ± 2 | -98 ± 2 |  |
| CC(=N)C#CCCN | 217 ± 2 | -95 ± 2 |  |